Lowest calculated barriers found (gas phase, no zero-point energy; products apart; closed-shell steps only; from a machine-learned potential)

From C=C1CCC(CCC)C1
- C=C(C)C/C=C/CCC: barrier 83.3 ± 2.0 kcal/mol, energy change 14.3 ± 0.4 kcal/mol
- C[C@@H]1C[C@H]2CC[C@]1(C)C2: barrier 90.1 ± 0.4 kcal/mol, energy change -14.3 ± 0.4 kcal/mol
- CC[C@@H]1[C@@H]2CC[C@@]1(C)C2: barrier 96.9 ± 0.4 kcal/mol, energy change 6.9 ± 0.4 kcal/mol
- CC1C[C@@H]2CC[C@@H](C1)C2: barrier 117.9 ± 0.4 kcal/mol, energy change 68.9 ± 0.4 kcal/mol

---

From C/N=C/B(C)SC=O
- C/N=C/[B-]1(C)OC=[S+]1: barrier 9.2 ± 0.6 kcal/mol, energy change -4.0 ± 0.6 kcal/mol  (ring closure (ring of 4))
- CB/C=N/C.O=C=S: barrier 31.2 ± 0.6 kcal/mol, energy change 18.4 ± 0.6 kcal/mol
- CB1CN(C)C(=O)S1: barrier 66.5 ± 0.6 kcal/mol, energy change -38.9 ± 0.6 kcal/mol
- C=NC1SB1C.C=O: barrier 76.0 ± 0.6 kcal/mol, energy change 36.0 ± 0.6 kcal/mol  (loss of formaldehyde)

---

From CC#CC(N)(/C=C(/C)F)SC
- C=S.CC=C=C(N)/C=C(/C)F: barrier 41.1 ± 0.8 kcal/mol, energy change 21.2 ± 0.8 kcal/mol
- C=C=C1[C@@H]([C@H](C)F)[C@@]1(N)SC: barrier 63.5 ± 0.8 kcal/mol, energy change 13.4 ± 0.8 kcal/mol
- CC#CC([NH3+])(/[C-]=C(/C)F)SC: barrier 64.8 ± 0.8 kcal/mol, energy change 61.8 ± 0.8 kcal/mol  ([1,3] hydrogen shift)
- C#CC.CSC(=N)/C=C(/C)F: barrier 67.3 ± 0.8 kcal/mol, energy change 10.4 ± 0.8 kcal/mol
- C=C=CC(N)(C#CC)SC.F: barrier 74.7 ± 0.8 kcal/mol, energy change 26.1 ± 0.8 kcal/mol  (loss of hydrogen fluoride)
- C=C(C)F.CC#CC(=N)SC: barrier 78.3 ± 2.2 kcal/mol, energy change 9.6 ± 0.8 kcal/mol